Loss of acetylene, calculated (electronic energies, gas phase; products apart; closed-shell steps only; ±0.6 kcal/mol)

(barrier, reaction energy; kcal/mol)
- C=CCC(=C)B(C)CC → C#C.C=C(C)B(C)CC: 68, 38
- C=CC(C)([SiH3])/C(O)=C/C → C#C.CC/C(O)=C(/C)[SiH3]: 67, 35
- C=CC(C)(N=C)OC → C#C.C/N=C(/C)OC: 69, 30
- C#CCNC(C)C → C#C.C=NC(C)C: 72, 21
- C=CC1(C)C(=C)ONC1=S → C#C.Cc1o[nH]c(=S)c1C: 58, 21
- C=CC(C=C)CC(C)O → C#C.C/C=C\CC(C)O: 71, 34